Easiest reactions found, calculated (gas phase, no zero-point energy; products apart; closed-shell steps only; from a machine-learned potential)

**C=C(C)SC(=C)F**
  C#CC.CC(F)=S   activation energy 55.1 ± 0.6 kcal/mol; ΔE 24.8 ± 0.5 kcal/mol
  CC1=[S+][C-](F)CC1   activation energy 55.6 ± 0.5 kcal/mol; ΔE 23.7 ± 0.5 kcal/mol  (ring closure (ring of 5))
  C=C=C.CC(F)=S   activation energy 56.7 ± 0.5 kcal/mol; ΔE 26.2 ± 0.5 kcal/mol
  C=C(C)C1(F)CS1   activation energy 57.5 ± 2.1 kcal/mol; ΔE -4.3 ± 0.5 kcal/mol
  C#CSC(=C)C.F   activation energy 69.9 ± 0.5 kcal/mol; ΔE 26.5 ± 0.5 kcal/mol  (loss of hydrogen fluoride)
  C#CF.CC(C)=S   activation energy 73.6 ± 0.5 kcal/mol; ΔE 49.3 ± 0.5 kcal/mol

**NCC(CN(N)O)SO**
  N=NCC(CN)SO.O   activation energy 42.0 ± 0.6 kcal/mol; ΔE -18.8 ± 0.6 kcal/mol  (loss of water)
  NCC(/C=N/N)SO.O   activation energy 45.0 ± 0.7 kcal/mol; ΔE -20.3 ± 0.6 kcal/mol  (loss of water)
  N.NCC(CN=O)SO   activation energy 45.2 ± 0.6 kcal/mol; ΔE 6.9 ± 0.6 kcal/mol  (loss of ammonia)
  NCC(=S)CN(N)O.O   activation energy 64.5 ± 0.6 kcal/mol; ΔE 3.4 ± 0.7 kcal/mol  (loss of water)

**C=C(N=C=O)C(C)C**
  CC(C)C1=NC(=O)C1   activation energy 41.6 ± 0.6 kcal/mol; ΔE 15.6 ± 0.6 kcal/mol  (ring closure (ring of 4))
  CC1(C)C/C1=N/C=O   activation energy 68.0 ± 0.6 kcal/mol; ΔE 36.5 ± 0.6 kcal/mol
  C#CC(C)C.N#CO   activation energy 72.2 ± 0.6 kcal/mol; ΔE 58.2 ± 0.6 kcal/mol
  C=C=C(C)C.N#CO   activation energy 76.9 ± 0.6 kcal/mol; ΔE 55.9 ± 0.6 kcal/mol
  C[C@@H]1C[C@]1(C)N=C=O   activation energy 83.2 ± 2.1 kcal/mol; ΔE 8.8 ± 0.6 kcal/mol
  C[C@@H]1C[C@@]1(C)N=C=O   activation energy 83.3 ± 2.1 kcal/mol; ΔE 9.5 ± 0.6 kcal/mol
  C=C=C(C)C.N=C=O   activation energy 85.4 ± 0.6 kcal/mol; ΔE 31.3 ± 0.6 kcal/mol  (loss of isocyanic acid)

**CCC(O)(O)C(C)(P)CC**
  CCC(=O)C(C)(P)CC.O   activation energy 44.6 ± 0.7 kcal/mol; ΔE 3.8 ± 0.7 kcal/mol  (loss of water)
  C/C=C(\C)C(O)(O)CC.P   activation energy 62.5 ± 0.7 kcal/mol; ΔE 19.5 ± 0.7 kcal/mol
  CCC(=O)O.CCC(C)P   activation energy 75.5 ± 0.7 kcal/mol; ΔE -5.1 ± 0.7 kcal/mol
  CC.CCC(C)(P)C(=O)O   activation energy 77.5 ± 0.7 kcal/mol; ΔE -5.0 ± 0.7 kcal/mol  (loss of ethane)

**C=C1S[C@@H](N)O[C@H]1C=O**
  CC(=S)C(C=O)OC=N   activation energy 43.5 ± 0.6 kcal/mol; ΔE 4.8 ± 0.7 kcal/mol
  C=C(S)C(C=O)OC=N   activation energy 45.9 ± 0.6 kcal/mol; ΔE 10.8 ± 0.6 kcal/mol
  C=C(SC=N)C(O)C=O   activation energy 51.4 ± 0.6 kcal/mol; ΔE 10.6 ± 0.7 kcal/mol

**C=C(CN)CCC(CC)SS**
  C=C(CN)C/C=C/CC.SS   activation energy 60.5 ± 0.8 kcal/mol; ΔE 24.7 ± 0.8 kcal/mol